Easiest reactions found, calculated (gas phase, no zero-point energy; reactants and products apart)

{
 "reactant": "O=C/C=C/CCO",
 "reactions_kcal_mol": [
  {
   "product": "C=CCC=O.C=O",
   "barrier": 47.5,
   "reaction_energy": 24.4,
   "error": 0.3,
   "type": "loss of formaldehyde"
  },
  {
   "product": "OCCC1C=CO1",
   "barrier": 51.3,
   "reaction_energy": 26.0,
   "error": 0.3,
   "type": "ring closure (ring of 4)"
  },
  {
   "product": "O/C=C\\[C@H]1C[C@H]1O",
   "barrier": 59.1,
   "reaction_energy": 15.9,
   "error": 0.3
  },
  {
   "product": "O/C=C\\[C@H]1C[C@@H]1O",
   "barrier": 59.3,
   "reaction_energy": 16.4,
   "error": 0.3
  },
  {
   "product": "C=C/C=C/C=O.O",
   "barrier": 64.5,
   "reaction_energy": 9.8,
   "error": 0.3,
   "type": "loss of water"
  },
  {
   "product": "O=CCC1CCO1",
   "barrier": 65.3,
   "reaction_energy": 11.8,
   "error": 0.3
  },
  {
   "product": "O/C=C\\C=C/CO",
   "barrier": 68.3,
   "reaction_energy": 7.0,
   "error": 0.3,
   "type": "[1,5] hydrogen shift"
  },
  {
   "product": "OC=C=CCCO",
   "barrier": 73.2,
   "reaction_energy": 25.0,
   "error": 0.3,
   "type": "[1,3] hydrogen shift"
  },
  {
   "product": "O=CC1CCCO1",
   "barrier": 80.5,
   "reaction_energy": -5.4,
   "error": 0.3
  },
  {
   "product": "C/C=C/C=O.C=O",
   "barrier": 94.2,
   "reaction_energy": 17.9,
   "error": 0.3,
   "type": "loss of formaldehyde"
  }
 ]
}

---

{
 "reactant": "BC.NCCCl",
 "reactions_kcal_mol": [
  {
   "product": "CBC(N)CCl.[H][H]",
   "barrier": 22.0,
   "reaction_energy": 3.7,
   "error": 0.4
  },
  {
   "product": "CBC(Cl)CN.[H][H]",
   "barrier": 24.9,
   "reaction_energy": 0.7,
   "error": 0.4
  },
  {
   "product": "BC(Cl)CN.C",
   "barrier": 31.3,
   "reaction_energy": 3.1,
   "error": 0.4
  },
  {
   "product": "BC(N)CCl.C",
   "barrier": 35.3,
   "reaction_energy": 1.7,
   "error": 0.4
  }
 ]
}

---

{
 "reactant": "CCN/C(C)=N/C(F)S",
 "reactions_kcal_mol": [
  {
   "product": "CCN/C(C)=[NH+]/C(F)[S-]",
   "barrier": 28.2,
   "reaction_energy": 14.3,
   "error": 0.6,
   "type": "[1,3] hydrogen shift"
  },
  {
   "product": "CCN/C(C)=N/C=S.F",
   "barrier": 32.6,
   "reaction_energy": 6.4,
   "error": 0.6,
   "type": "loss of hydrogen fluoride"
  },
  {
   "product": "CCNC(C)(F)/N=C/S",
   "barrier": 36.2,
   "reaction_energy": 1.2,
   "error": 0.6,
   "type": "[1,3] shift of a group"
  },
  {
   "product": "C=C(/N=C\\S)NCC.F",
   "barrier": 44.5,
   "reaction_energy": 19.3,
   "error": 0.7,
   "type": "loss of hydrogen fluoride"
  },
  {
   "product": "CC/N=C(\\C)NC(F)S",
   "barrier": 45.9,
   "reaction_energy": 2.3,
   "error": 0.6,
   "type": "[1,3] hydrogen shift"
  },
  {
   "product": "C=C(/N=C\\F)NCC.S",
   "barrier": 47.2,
   "reaction_energy": 27.5,
   "error": 0.6,
   "type": "loss of hydrogen sulfide"
  }
 ]
}

---

{
 "reactant": "CSC(C)(N)N=C=CO",
 "reactions_kcal_mol": [
  {
   "product": "CSC(C)=N.N#CCO",
   "barrier": 20.2,
   "reaction_energy": -18.4,
   "error": 0.7
  },
  {
   "product": "C/C(N)=N\\C=C/O.C=S",
   "barrier": 29.6,
   "reaction_energy": -6.3,
   "error": 0.7
  },
  {
   "product": "CSC(C)=N.N=C=CO",
   "barrier": 40.8,
   "reaction_energy": 10.7,
   "error": 0.7
  },
  {
   "product": "CSC(C)(N)/N=C/C=O",
   "barrier": 52.8,
   "reaction_energy": -24.5,
   "error": 0.7,
   "type": "[1,3] hydrogen shift"
  }
 ]
}

---

{
 "reactant": "C=CO.COC(=O)CN",
 "reactions_kcal_mol": [
  {
   "product": "COC(O)(CN)CC=O",
   "barrier": 22.7,
   "reaction_energy": -8.3,
   "error": 0.6,
   "type": "addition"
  },
  {
   "product": "CO/C(=C/N)OC(C)O",
   "barrier": 43.5,
   "reaction_energy": 4.9,
   "error": 0.6,
   "type": "addition"
  },
  {
   "product": "COCC(O)C(=O)CN",
   "barrier": 61.0,
   "reaction_energy": -2.2,
   "error": 0.7
  }
 ]
}

---

{
 "reactant": "O.O=C/C=C\\c1cccs1",
 "reactions_kcal_mol": [
  {
   "product": "O=CCC(O)c1cccs1",
   "barrier": 54.7,
   "reaction_energy": -10.8,
   "error": 0.7,
   "type": "addition"
  },
  {
   "product": "O=CC(O)Cc1cccs1",
   "barrier": 62.6,
   "reaction_energy": -11.0,
   "error": 0.7,
   "type": "addition"
  }
 ]
}

---

{
 "reactant": "Cl.O=C/C=C/C1CC1",
 "reactions_kcal_mol": [
  {
   "product": "O/C=C\\C(Cl)C1CC1",
   "barrier": 10.0,
   "reaction_energy": -8.0,
   "error": 0.6,
   "type": "addition"
  },
  {
   "product": "O=CCC(Cl)C1CC1",
   "barrier": 35.3,
   "reaction_energy": -14.2,
   "error": 0.6,
   "type": "addition"
  },
  {
   "product": "O=CC(Cl)CC1CC1",
   "barrier": 46.3,
   "reaction_energy": -13.0,
   "error": 0.6,
   "type": "addition"
  }
 ]
}

---

{
 "reactant": "C=N/C=C\\SC",
 "reactions_kcal_mol": [
  {
   "product": "CSC1C=NC1",
   "barrier": 44.2,
   "reaction_energy": 7.6,
   "error": 0.4,
   "type": "ring closure (ring of 4)"
  },
  {
   "product": "C=NC[C]SC",
   "barrier": 65.9,
   "reaction_energy": 45.0,
   "error": 0.4,
   "type": "[1,2] hydrogen shift"
  }
 ]
}